Lowest calculated barriers found (gas phase, electronic energies; relative to separate molecules; ±3 kJ/mol)

**CC1(F)BO1.O=COC1CN1**

| product | reaction energy (kJ/mol) | barrier (kJ/mol) |
|---|---|---|
| C[C@]1(F)OBO[C@H]1O[C@@H]1CN1 | -292 | 40 |
| C[C@](F)(BO[C@H]1CN1)OC=O | -140 | 61 |
| C[C@](F)(BO)N1C[C@@H]1OC=O | -195 | 84 |